[1,3] hydrogen shift: 9 computed examples (gas phase, no zero-point energy; closed-shell steps only; machine-learned potential)

(reaction energy; kJ/mol)
C/C=N/C(N)=C(\F)Br | C=CN/C(N)=C(\F)Br | 17 ± 2
C[C@@H]1C(=O)[C@@H]2S[C@H]12 | CC1=C(O)[C@@H]2S[C@H]12 | 95 ± 2
C=C1NOCCC1C | CC1=NOCCC1C | -49 ± 2
CC1(Br)ON=CPC1=O | CC1(Br)ON=CP=C1O | 7 ± 3
S=C/C=C/Cl | S=C=CCCl | 20 ± 2
CCC(CNC=O)[SiH](C)C | CCC(C/N=C/O)[SiH](C)C | 49 ± 3
C=CC(C)=C=CC(C)O | C=C/C(C)=C/C=C(\C)O | -85 ± 2
O=C1[C@H]2C[C@@H]12 | OC1=C2CC12 | 154 ± 1
C=C=C(CC=C)C/C=C\C | C=C/C=C(/C=C)C/C=C\C | -78 ± 2